Isomers by computed energy, eV (electronic energies, gas phase; best shapes found; ±0.03 eV)

CC1(OC=N)COPC1 < CC1(C=O)CPNCO1 < C[C@]1(OC=N)CP[C@@H]1O < CC(C=O)(CP)OC=N
0.00, 0.21, 0.73, 0.78

CC/C(Cl)=C\C(C)(C)Br ≈ CC/C(=C\Br)C(C)(C)Cl < CC[C@]1(Cl)[C@H](Br)C1(C)C < CC[C@@]1(C)[C@H](Br)[C@@]1(C)Cl
0.00, 0.00, 0.34, 0.35

C=C(OC(=O)Cl)C(C)=O < CC1=C(OC(=O)Cl)CO1 < C[C@]12OC[C@@]1(C(=O)Cl)O2
0.00, 1.29, 1.54

COC(O)O/C=C1\SC1=O < COC(O)OC#CC(=O)S < COC(O)OC#CC(O)=S < COC1(O)OC1=C=C(O)S
0.00, 0.47, 0.54, 1.47